Calculated reactions, lowest barriers found (gas phase, electronic energies; products apart; machine-learned potential, ±3 kJ/mol)

Reactant: CO/C=C/CN(O)C(C)=N
Product: C=CC(N/C(C)=N/O)OC
Barrier: 157 kJ/mol
Reaction energy: -25 kJ/mol

Reactant: CO/C=C/CN(O)C(C)=N
Product: C=C1NC(OC)CCN1O
Barrier: 258 kJ/mol
Reaction energy: -28 kJ/mol

Reactant: CO/C=C/CN(O)C(C)=N
Product: CO/C=C/C=N/C(C)=N.O
Barrier: 273 kJ/mol
Reaction energy: -114 kJ/mol

Reactant: CO/C=C/CN(O)C(C)=N
Product: CO/C=C/C=N\C(C)=N.O
Barrier: 280 kJ/mol
Reaction energy: -111 kJ/mol

Reactant: CO/C=C/CN(O)C(C)=N
Product: C=C(N)N(O)C/C=C/OC
Barrier: 288 kJ/mol
Reaction energy: 38 kJ/mol


Reactant: O=C(P)C1=NC1=S
Product: OC(=P)C1=NC1=S
Barrier: 197 kJ/mol
Reaction energy: -13 kJ/mol

Reactant: O=C(P)C1=NC1=S
Product: PC1=C2N=C2SO1
Barrier: 255 kJ/mol
Reaction energy: 222 kJ/mol

Reactant: O=C(P)C1=NC1=S
Product: O=C=P.S=C1C=N1
Barrier: 269 kJ/mol
Reaction energy: 34 kJ/mol